Computed activation energies (electronic energies, gas phase; relative to separate molecules; closed-shell steps only)

C[C:1]1=[CH:2][SiH]1N.C[c:3]1oc(=O)sc1[OH:4]>>C[C@:1]1([C@:3]2(C)OC(=O)SC2=[O:4])[Si@H](N)[CH2:2]1
broken O4–H5; formed C1–C3, C2–H5
activation energy 16.7 ± 0.9 kcal/mol

CC1=C[SiH]1[NH2:1].Cc1o[c:2](=[O:3])sc1O>>CC1=C[Si@H]1[NH:1][C@:2]1([OH:3])OC(C)=C(O)S1
broken N1–H4; formed N1–C2, H4–O3
activation energy 47.8 ± 0.9 kcal/mol

* * *

C1=C(C=[CH2:3])C[NH:4]1.C1=CC(=[CH2:1])[NH:2]O1>>C1=[N:4]C/C1=C\[CH3:3].c1cc([CH3:1])[n:2]o1
broken N2–H5, N4–H6; formed C1–H6, H5–C3
activation energy 26.7 ± 0.8 kcal/mol

C1=C[C:2](=[CH2:1])NO1.C=CC1=[CH:3]N[CH2:4]1>>C=CC1=[CH:4]N[C@H:3]1[C@:2]1([CH3:1])C=CON1
broken C4–H5; formed C1–H5, C2–C3
activation energy 39.8 ± 0.8 kcal/mol

* * *

CS(=O)C[CH:1]=[C:2]=O.[CH:3]#[N:4]>>CS(=O)C[CH:1]1[C:2](=O)[N:4]=[CH:3]1
formed C1–C3, C2–N4
activation energy 37.0 ± 0.7 kcal/mol

CS(=O)[CH2:1]C=[C:2]=O.[CH:3]#[N:4]>>CS(=O)/[CH:1]=C\[C:2](=O)[CH:3]=[NH:4]
broken C1–H5; formed C2–C3, H5–N4
activation energy 41.1 ± 0.6 kcal/mol

C[S:3]([CH2:1]C=[C:2]=O)=[O:4].[CH:5]#[N:6]>>C[S:3][O:4]/[CH:5]=[N:6]\[C:2](=O)C=[CH2:1]
broken C1–S3; formed C2–N6, O4–C5
activation energy 44.0 ± 0.6 kcal/mol

O=C=CCS([CH3:1])=[O:2].[CH:3]#[N:4]>>O=C=CC[S+]([CH2-:1])[O:2][CH:3]=[NH:4]
broken C1–H5; formed O2–C3, H5–N4
activation energy 51.3 ± 0.6 kcal/mol

* * *

C(=[O:3])[OH:4].C[C:1](CCO)=[C:2]=O>>C[CH:1](CCO)[C:2](=O)[O:3]C=[O:4]
broken O4–H5; formed C1–H5, C2–O3
activation energy 13.3 ± 0.4 kcal/mol

CC(=[C:1]=O)[CH2:2]CO.O[CH:4]=[O:3]>>C/C([C:1](=O)[CH:4](O)[OH:3])=[CH:2]/CO
broken C2–H5; formed C1–C4, H5–O3
activation energy 45.5 ± 0.4 kcal/mol

O=[C:2]=C(CCO)[CH3:1].O[CH:4]=[O:3]>>O=[C:2](C(CCO)=[CH2:1])[CH:4](O)[OH:3]
broken C1–H5; formed C2–C4, H5–O3
activation energy 48.0 ± 0.4 kcal/mol

CC(=[C:1]=O)[CH2:2]CO.O[CH:4]=[O:3]>>C/C([C:1](=O)[O:3][CH2:4]O)=[CH:2]\CO
broken C2–H5; formed C1–O3, H5–C4
activation energy 48.8 ± 0.4 kcal/mol

O=[C:2]=C(CCO)[CH3:1].O[CH:4]=[O:3]>>O=[C:2](C(CCO)=[CH2:1])[O:3][CH2:4]O
broken C1–H5; formed C2–O3, H5–C4
activation energy 49.4 ± 0.4 kcal/mol

* * *

CC(=O)OC([CH3:1])=[C:2]=O.[CH:3]#[N:4]>>CC(=O)OC(=[CH2:1])[C:2](=O)[N:4]=[CH2:3]
broken C1–H5; formed C2–N4, H5–C3
activation energy 41.4 ± 0.7 kcal/mol

CC(=O)O[C:1](C)=[C:2]=O.N#[CH:3]>>CC(=O)O[CH:1](C)[C:2](=O)[C:3]#N
broken C3–H4; formed C1–H4, C2–C3
activation energy 42.1 ± 0.7 kcal/mol

* * *

COC[CH:1]=[C:2]=O.c1ccc([NH2:3])cc1>>COC[CH2:1][C:2](=O)[NH:3]c1ccccc1
broken N3–H4; formed C1–H4, C2–N3
activation energy 38.9 ± 0.9 kcal/mol

COC[CH:1]=[C:2]=O.N[c:3]1cc[cH:4]cc1>>COC[C@H:1]1[C:2](=O)[C@@H:4]2C=C[C@@:3]1(N)C=C2
formed C1–C3, C2–C4
activation energy 45.2 ± 0.9 kcal/mol

COC[CH:1]=C=O.Nc1c[cH:3]cc[cH:2]1>>COC[C:1](=C=O)[CH:3]1C=C[CH2:2]C(N)=C1
broken C1–H4; formed C1–C3, H4–C2
activation energy 57.8 ± 0.9 kcal/mol

* * *

CC(C#[N:2])=[C:1]=O.C[BH:3]C>>CC(=C=[N:2][B:3](C)C)[CH:1]=O
broken B3–H4; formed C1–H4, N2–B3
activation energy 8.3 ± 0.6 kcal/mol

* * *

CC([CH2:2][C:1](=C=[O:3])N(C)C)=[CH2:4]>>CC(=[CH2:2])[CH2:4][O:3]C#[C:1]N(C)C
broken C1–C2; formed O3–C4
activation energy 55.2 ± 0.7 kcal/mol

* * *

C[C@H]1SNC[N:1](C)[C@@H]1[SiH3:2]>>CC1SNC[NH+:1](C)C1[SiH2-:2]
broken Si2–H3; formed N1–H3
activation energy 52.2 ± 0.6 kcal/mol

C[C@H]1S[NH:1][CH2:2][N:3](C)[C@@H]1[SiH3]>>C[C@@H](S[N:1]=[CH2:2])[C@@H]([SiH3])[NH:3]C
broken N1–H4, C2–N3; formed N3–H4
activation energy 54.5 ± 0.7 kcal/mol

C[C@H]1SN[CH2:1][N:2](C)[C@@H:3]1[SiH3:4]>>CC(SN[CH2:1][SiH3:4])/[CH:3]=[N:2]/C
broken C1–N2, C3–Si4; formed C1–Si4
activation energy 56.8 ± 0.7 kcal/mol

CN1C[NH:3][S:2][C@H:1](C)[C@H]1[SiH3]>>CN1C[NH+:3]([S-:2])[CH:1](C)C1[SiH3]
broken C1–S2; formed C1–N3
activation energy 58.4 ± 2.1 kcal/mol

C[C@H]1SNC[N:1](C)[C@@H:2]1[SiH3:3]>>CC1SNC[N:1](C)[SiH2:3][CH2:2]1
broken N1–C2, Si3–H4; formed N1–Si3, C2–H4
activation energy 67.4 ± 0.7 kcal/mol

C[C@H]1S[NH:1]CN(C)[C@@H:2]1[SiH3:3]>>CC1S[N:1]([SiH3:3])CN(C)[CH2:2]1
broken N1–H4, C2–Si3; formed N1–Si3, C2–H4
activation energy 92.3 ± 0.6 kcal/mol

* * *

C1CC1C[NH2:1].CC(=O)[S:2][CH:3]=O>>CC(=O)[SH:2].O=[CH:3][NH:1]CC1CC1
broken N1–H4, S2–C3; formed N1–C3, H4–S2
activation energy 7.8 ± 0.8 kcal/mol

C1CC1C[NH2:1].C[C:2](SC=O)=[O:3]>>C[C:2](SC=O)([NH:1]CC1CC1)[OH:3]
broken N1–H4; formed N1–C2, H4–O3
activation energy 29.0 ± 0.8 kcal/mol

CC(=O)[S:3][CH:4]=O.NC[CH:1]1C[CH2:2]1>>CC(=O)[S:3][C:1](CN)(C[CH3:2])[CH:4]=O
broken C1–C2, C1–H5, S3–C4; formed C1–S3, C1–C4, C2–H5
activation energy 56.8 ± 0.8 kcal/mol

C1CC1C[NH2:1].O=CS[C:3](=O)[CH3:2]>>O=CS[C:3](=O)[NH:1]CC1CC1.[CH4:2]
broken N1–H4, C2–C3; formed N1–C3, H4–C2
activation energy 72.0 ± 0.8 kcal/mol

* * *

CP(C)C([CH2:1][P:3](C)[CH3:4])=[C:2]=O>>CP(C)C(=[CH2:1])[CH:2]=O.C[P:3]=[CH2:4]
broken C1–P3, C4–H5; formed C2–H5
activation energy 57.4 ± 0.7 kcal/mol

CP(C)CC(=[C:1]=O)[P:2](C)[CH3:3]>>CP(C)C/C([C:1](=O)[CH3:3])=[P:2]/C
broken P2–C3; formed C1–C3
activation energy 65.2 ± 0.7 kcal/mol

CP(C)[C:1](CP(C)[CH3:3])=[C:2]=O>>CP(C)[CH:1]1CP(C)[CH2:3][C:2]1=O
broken C3–H4; formed C1–H4, C2–C3
activation energy 70.2 ± 0.7 kcal/mol

CP(C)C(=C=O)[CH2:1][P:2](C)[CH3:3]>>CP(C)C(=C=O)/[CH:1]=[P:2]/C.[CH4:3]
broken C1–H4, P2–C3; formed C3–H4
activation energy 95.8 ± 0.7 kcal/mol

* * *

COC(=[O:1])[C:2](=O)[B:3](O)O>>COC([O:1][B:3](O)O)=[C:2]=O
broken C2–B3; formed O1–B3
activation energy 48.1 ± 0.7 kcal/mol

COC(=O)[C:1](B(O)[OH:3])=[O:2]>>COC(=O)[C:1]1([OH:2])B(O)[O:3]1
broken O3–H4; formed C1–O3, O2–H4
activation energy 52.9 ± 0.6 kcal/mol

CO[C:2](C(=O)B(O)[OH:3])=[O:1]>>CO[C:2]1([OH:1])C(=O)B(O)[O:3]1
broken O3–H4; formed O1–H4, C2–O3
activation energy 52.9 ± 0.6 kcal/mol

OB(O)[C:2](C(=[O:1])[O:4][CH3:5])=[O:3]>>OB(O)[C:2]1([O:3][CH3:5])C(=[O:4])[O:1]1
broken O4–C5; formed O1–C2, O3–C5
activation energy 62.2 ± 0.6 kcal/mol

COC(=O)[C:1](=O)[B:2](O)[OH:3]>>COC(=O)[CH:1]=O.O[B:2]=[O:3]
broken C1–B2, O3–H4; formed C1–H4
activation energy 75.2 ± 0.6 kcal/mol